Calculated reactions, lowest barriers found (electronic energies, gas phase; reactants and products apart; machine-learned potential)

**C=C(C)[C@@H](C)[C@H](C)S**
  CC=C(C)C.CC=S   ΔE = +20 ± 1 kcal/mol, Ea = 36 ± 1 kcal/mol
  C[C@@H]1SC(C)(C)[C@H]1C   ΔE = -8 ± 1 kcal/mol, Ea = 51 ± 2 kcal/mol
  C[C@@H]1[C@H](C)CS[C@H]1C   ΔE = -19 ± 1 kcal/mol, Ea = 58 ± 2 kcal/mol
  C[C@H]1[C@@H](S)CC1(C)C   ΔE = +1 ± 1 kcal/mol, Ea = 74 ± 2 kcal/mol

* * *

**CC/C(C)=C(/CCl)SN**
  C=C(CC)C(=C)SN.Cl   ΔE = +17 ± 1 kcal/mol, Ea = 44 ± 1 kcal/mol  (loss of hydrogen chloride)
  C=C(SN)/C(C)=C/C.Cl   ΔE = +17 ± 1 kcal/mol, Ea = 48 ± 1 kcal/mol  (loss of hydrogen chloride)
  C=C(SN)C(C)(Cl)CC   ΔE = 0 ± 1 kcal/mol, Ea = 48 ± 1 kcal/mol  ([1,3] shift of a group)
  C=C(SN)/C(C)=C\C.Cl   ΔE = +16 ± 1 kcal/mol, Ea = 54 ± 1 kcal/mol  (loss of hydrogen chloride)
  C=C(CC)C(=S)CCl.N   ΔE = +9 ± 1 kcal/mol, Ea = 58 ± 1 kcal/mol  (loss of ammonia)
  C/C=C(/C)C(=S)CCl.N   ΔE = +9 ± 1 kcal/mol, Ea = 65 ± 2 kcal/mol  (loss of ammonia)
  CCC(C)C(CCl)=S=N   ΔE = +18 ± 1 kcal/mol, Ea = 81 ± 1 kcal/mol  ([1,4] hydrogen shift)

* * *

**CP[C@@]1(N(C)C)C[C@@H](ON)O1**
  C=C(PC)N(C)C.NOC=O   ΔE = -4 ± 1 kcal/mol, Ea = 22 ± 1 kcal/mol  (retro-[2+2] cycloaddition)

* * *

**C=C(C)C(C)(C)C(C)=S**
  C=C1CC(C)(S)C1(C)C   ΔE = +6 ± 1 kcal/mol, Ea = 48 ± 1 kcal/mol
  C=C1SC(C)(C)C1(C)C   ΔE = -4 ± 1 kcal/mol, Ea = 59 ± 2 kcal/mol
  CC1=C(C)C(C)(C)SC1   ΔE = -20 ± 1 kcal/mol, Ea = 59 ± 1 kcal/mol
  C=C(C)C(C)(C)C(=C)S   ΔE = +3 ± 1 kcal/mol, Ea = 59 ± 1 kcal/mol  ([1,3] hydrogen shift)
  C=C1CSC(C)C1(C)C   ΔE = -14 ± 1 kcal/mol, Ea = 60 ± 2 kcal/mol
  C#CC.CC(C)=C(C)S   ΔE = +37 ± 1 kcal/mol, Ea = 62 ± 1 kcal/mol
  C=C1SCC(C)C1(C)C   ΔE = -17 ± 1 kcal/mol, Ea = 66 ± 1 kcal/mol
  C=C=S.CC(C)=C(C)C   ΔE = +28 ± 1 kcal/mol, Ea = 67 ± 1 kcal/mol

* * *

**C=NOC1=NCC1(C)OC**
  C#N.COC1(C)CNC1=O   ΔE = -48 ± 1 kcal/mol, Ea = 27 ± 1 kcal/mol  (loss of hydrogen cyanide)
  C=NO/C(N=C)=C(/C)OC   ΔE = +2 ± 1 kcal/mol, Ea = 37 ± 1 kcal/mol  (ring opening)
  C=NOC1=C(C)CN1.C=O   ΔE = +23 ± 1 kcal/mol, Ea = 58 ± 1 kcal/mol  (loss of formaldehyde)

* * *

**C1=NOC[SiH2]1.C=C1C(=N)C1S**
  CC1=C(N[Si@@H]2C=NOC2)[C@@H]1S   ΔE = -52 ± 1 kcal/mol, Ea = 18 ± 1 kcal/mol  (addition)
  N=C1C(S)=C1CC1NOC[SiH2]1   ΔE = -19 ± 1 kcal/mol, Ea = 30 ± 1 kcal/mol  (addition)
  C=C1C(S)=C1NC1NOC[SiH2]1   ΔE = -7 ± 1 kcal/mol, Ea = 34 ± 1 kcal/mol  (addition)

* * *

**N[C@@H]1C[C@@H]1C(N)(N)/N=C/F**
  NC1(N)N[C@@H](F)N[C@@H]2C[C@@H]21   ΔE = -11 ± 1 kcal/mol, Ea = 49 ± 1 kcal/mol
  N.N=C(/N=C/F)[C@H]1C[C@H]1N   ΔE = +10 ± 1 kcal/mol, Ea = 58 ± 1 kcal/mol  (loss of ammonia)
  NC(N)(/N=C/F)[C@H]1[CH-][C@H]1[NH3+]   ΔE = +62 ± 1 kcal/mol, Ea = 69 ± 1 kcal/mol  ([1,3] hydrogen shift)
  CC(C=N)C(N)(N)/N=C/F   ΔE = -11 ± 1 kcal/mol, Ea = 84 ± 1 kcal/mol

* * *

**C=C(C)[C@@](C)(Br)[C@](C)(O)OC**
  CC(C)=C(C)Br.COC(C)=O   ΔE = -6 ± 1 kcal/mol, Ea = 41 ± 1 kcal/mol
  C=C(C)C(C)(Br)C(C)=O.CO   ΔE = +10 ± 1 kcal/mol, Ea = 45 ± 1 kcal/mol  (loss of methanol)
  CO[C@@]1(C)OC(C)(C)[C@@]1(C)Br   ΔE = +1 ± 1 kcal/mol, Ea = 63 ± 1 kcal/mol
  CO[C@@]1(C)OC[C@@H](C)[C@@]1(C)Br   ΔE = -9 ± 1 kcal/mol, Ea = 78 ± 1 kcal/mol
  C.C=C(C)C(C)(Br)C(=O)OC   ΔE = -3 ± 1 kcal/mol, Ea = 81 ± 1 kcal/mol  (loss of methane)